Loss of bromide, calculated (gas phase, no zero-point energy; products in contact; closed-shell steps only; machine-learned potential, ±3 kJ/mol)

(barrier, reaction energy; kJ/mol)
O=C(C[O-])CBr>>O=C1COC1.[Br-]  29  -89
CC(C)C([O-])C(=O)CBr>>CC(C)C1OCC1=O.[Br-]  34  -86
O=C(CBr)C([O-])c1ccc(F)cc1>>O=C1COC1c1ccc(F)cc1.[Br-]  47  -67
C=C(N)C(C)(C)C(C)(O)Br>>CC(=[NH2+])C(C)(C)C(C)=O.[Br-]  119  81
CC(C)=C(CN)CBr>>C=C1C[NH2+]C1(C)C.[Br-]  188  47
NC(CBr)(CBr)NO>>NC1(CBr)C[NH+]1O.[Br-]  242  93